Computed reactions and their energies (gas phase, no zero-point energy; products apart, ions in contact; closed-shell steps only; ±0.5 kcal/mol)

reaction, reaction energy (kcal/mol)
NCC(Cl)(CO)NN -> NC/C(CO)=[NH+]\N.[Cl-] | 7.4
NCC(Cl)(CO)NN -> NNC(N)(CO)CCl | 5.6
NCC(Cl)(CO)NN -> C=O.NCC(Cl)NN | 22.9
CCC(Br)C(=O)Cl -> CCC(Br)=C=O.Cl | 31.6
CCC(Br)C(=O)Cl -> CCC(Cl)C(=O)Br | 0.9
CCC(Br)C(=O)Cl -> Br.C/C=C/C(=O)Cl | 14.7
CCC(Br)C(=O)Cl -> Br.C/C=C\C(=O)Cl | 16.7
CCC(Br)C(=O)Cl -> CC[C@@H]1O[C@]1(Cl)Br | 32.0
CCC(Br)C(=O)Cl -> CC(CBr)C(=O)Cl | -2.6
CCC(Br)C(=O)Cl -> CCC(Cl)Br.[C-]#[O+] | 10.4
CCC(Br)C(=O)Cl -> CC/C(Br)=C(\O)Cl | 18.3
CCC(Br)C(=O)Cl -> CC/C(Br)=C(/O)Cl | 15.6
C[C@@H]([SiH2]O)[C@H]1CC1(C)C -> C/C=C\C(C)(C)C[SiH2]O | -3.8
C[C@@H]([SiH2]O)[C@H]1CC1(C)C -> C/C=C\C(C)(C)C.[OH+]=[SiH-] | 39.6
C[C@@H]([SiH2]O)[C@H]1CC1(C)C -> CC[Si@@H](O)[C@H]1CC1(C)C | -11.0
N/N=C\c1ccc(F)cc1 -> N=N/C=C1/C=CC(F)=CC1 | 31.5
N/N=C\c1ccc(F)cc1 -> NN[C]c1ccc(F)cc1 | 39.1
CC1(O)OCO/C1=N\O -> C=O.CC(=O)C(=O)NO | 9.7
CC1(O)OCO/C1=N\O -> CC(=O)/C(=N/O)OCO | 3.7
CC1(O)OCO/C1=N\O -> C=O.CC(=O)O.[C-]#[N+]O | 50.2
CNC(=O)C(=O)F -> CN=C=O.F.[C-]#[O+] | 19.8
CNC(=O)C(=O)F -> C/N=C(/O)C(=O)F | 16.6
CNC(=O)C(=O)F -> CNC(=O)F.[C-]#[O+] | 2.3
CNC(=O)C(=O)F -> CN1C(=O)C1(O)F | 47.9
CNC(=O)C(=O)F -> COC(=N)C(=O)F | 17.4